Computed reactions and barriers (gas phase, no zero-point energy; products apart)

O=C1[C:2](C=[NH:1])(C[OH:3])[O:4]1>>[O-]C([C:2]1(C=[NH2+:1])C[O:3]1)=[O:4]
broken C2-O4, O3-H5; formed N1-H5, C2-O3
barrier 30.6 ± 0.6 kcal/mol; ΔE 14.6 ± 0.6 kcal/mol

N=C[C:1]1(CO)[O:2][C:3]1=O>>N=C[C:1](CO)=[O:2].[O+]#[C-:3]
broken C1-C3, O2-C3
barrier 31.2 ± 0.6 kcal/mol; ΔE -14.6 ± 0.6 kcal/mol

N=C[C:1]1([CH2:2]O)[O:3][C:4]1=O>>N=C/[CH:1]=[CH:2]/O.O=[C:4]=[O:3]
broken C1-O3, C1-C4, C2-H5; formed C1-H5
barrier 37.9 ± 0.6 kcal/mol; ΔE -38.2 ± 0.6 kcal/mol

O=C1O[C:2]1(C=[NH:1])[CH2:3][OH:4]>>O=C1O/[C:2]1=C/[NH2:1].[CH2:3]=[O:4]
broken C2-C3, O4-H5; formed N1-H5
barrier 42.6 ± 0.6 kcal/mol; ΔE 34.6 ± 0.6 kcal/mol

N=[CH:1][C:2]1(CO)C(=O)[O:3]1>>N=[C:1]=[C:2](CO)C(=O)[OH:3]
broken C1-H4, C2-O3; formed O3-H4
barrier 50.0 ± 2.1 kcal/mol; ΔE -25.5 ± 0.6 kcal/mol